Isomers, calculated energies in kcal/mol (gas phase, electronic energies; best shapes found; ±0.6 kcal/mol)

C=C(C=S)C(Cl)=C=C=O < C=CC(=S)C(Cl)=C=C=O < O=C=C=C(Cl)[C@]12C[C@H]1S2 < O=C=C=C(Cl)C1=C(S)C1 < O=C=C[C@@]1(Cl)[C@]23C[C@]12S3
0, 2, 23, 28, 30